Ring opening: 15 computed examples (gas phase, electronic energies; closed-shell steps only; from a machine-learned potential)

reaction energy, barrier in kcal/mol
- CC1=C=NC2=C(OCC2)O1 → CC#C/N=C1/CCOC1=O: -37.0 ± 0.7, 6.5 ± 0.7
- C=C[C@]1(C)N[C@]1(C)F → C=C[C-](C)/[NH+]=C(\C)F: 22.8 ± 0.6, 39.2 ± 0.6
- O=C1CC=C1C(Cl)=C=S → C=CC(=C=O)C(Cl)=C=S: 2.6 ± 0.6, 31.0 ± 0.6
- CC1(C)CCCN2CC(Cl)=C21 → C=C(Cl)C1=NCCCC1(C)C: -12.7 ± 0.8, 30.4 ± 0.8
- NC1=C([SiH3])NC1 → C=C(N)C(=N)[SiH3]: -20.9 ± 0.4, 30.9 ± 0.4
- C=CSC1=NNC1C → C=CS/C(=C\C)N=N: -3.0 ± 0.6, 31.4 ± 0.6
- CC(=O)C1=NCCN1 → C=N/C([NH+]=C)=C(\C)[O-]: 39.2 ± 0.6, 74.7 ± 0.6
- CC1NC=C1S → C/C=C(\S)C=N: -18.8 ± 0.4, 26.6 ± 0.4
- O=C(F)O[C@H]1O[C@H]1CS → O=C(F)O/C=[O+]\[CH-]CS: 47.5 ± 0.7, 65.7 ± 2.1
- C=CC1(F)C=C(O)N1OC → C=C/C(F)=C/C(O)=N/OC: -29.4 ± 0.7, 16.6 ± 0.7
- FCC1=CC=CSC1 → C=C(/C=C\C=S)CF: 20.6 ± 0.6, 31.6 ± 0.6
- CSC1=NOC(N)C=N1 → CS/C(N=O)=N/C=C\N: 20.5 ± 2.1, 34.8 ± 0.7
- C=CSC1=NNC1C → C=CS/C(=C/C)N=N: -2.0 ± 0.6, 36.4 ± 0.6
- O=C(CF)C1NN1 → N=[NH+]/C=C(/[O-])CF: -3.4 ± 0.5, 45.9 ± 0.5
- CCN1NN1N → CCN([NH-])N=[NH2+]: -27.7 ± 0.4, 29.4 ± 2.0